Calculated reactions (electronic energies, gas phase)

CSCCCC=[N+]=[N-]
1. C=CCCSC.N#N; barrier 31 ± 1 kcal/mol
2. CSCCCC1N=N1; barrier 46 ± 2 kcal/mol
3. CSCC1CC=NN1; barrier 47 ± 1 kcal/mol
4. CSC1CCC=NN1; barrier 48 ± 1 kcal/mol
5. CSCC/C=C\N=N; barrier 55 ± 1 kcal/mol

C/N=N/C(C)(Cl)CN
1. C=N.CN/N=C(/C)Cl; barrier 45 ± 1 kcal/mol
2. C/N=N/C(C)=C/N.Cl; barrier 58 ± 1 kcal/mol
3. C=NNC(C)(Cl)CN; barrier 66 ± 1 kcal/mol
4. CN1NCC(C)(Cl)N1; barrier 68 ± 1 kcal/mol